Calculated barriers (gas phase, electronic energies; closed-shell steps only; from a machine-learned potential)

**C=C(CN)[C@H](OC)[C@H](C)Cl**
1. C=C(CN)/C(=C\C)OC.Cl; barrier 237 ± 3 kJ/mol  (loss of hydrogen chloride)
2. C=CC(OC)C(=C)CN.Cl; barrier 244 ± 3 kJ/mol  (loss of hydrogen chloride)
3. CO[C@@H]1[C@@H](Cl)C[C@@]1(C)CN; barrier 313 ± 9 kJ/mol
4. C=C(CNC)[C@H](O)[C@H](C)Cl; barrier 346 ± 3 kJ/mol
5. C=C([C@H](O)[C@H](C)Cl)[C@H](C)N; barrier 422 ± 9 kJ/mol
6. C[C@H](Cl)[C@H]1OCC[C@@H]1CN; barrier 435 ± 3 kJ/mol
7. CO[C@H]1[C@H](CN)CC[C@@H]1Cl; barrier 452 ± 3 kJ/mol


**CC=C=C=C1SCC1(C)C**
1. C=C(C)CSC#C/C=C/C; barrier 218 ± 3 kJ/mol
2. C=C(C)C.CC=C=C=C=S; barrier 277 ± 9 kJ/mol  (retro-[2+2] cycloaddition)


**N#CC#CC(=O)CBr**
1. N#CC#C/C(O)=C\Br; barrier 281 ± 2 kJ/mol  ([1,3] hydrogen shift)
2. N#CC#C/C(O)=C/Br; barrier 305 ± 2 kJ/mol  ([1,3] hydrogen shift)
3. N#CC#CCC(=O)Br; barrier 349 ± 2 kJ/mol
4. [NH+]#CC#C/C([O-])=C\Br; barrier 408 ± 2 kJ/mol  ([1,6] hydrogen shift)
5. O=C1C#CN=C1CBr; barrier 615 ± 2 kJ/mol